Calculated reactions (gas phase, electronic energies; relative to separate molecules; from a machine-learned potential, ±3 kJ/mol)

C[C@]1(N)CC[SiH2][C@H]1S

| product | barrier (kJ/mol) | kind |
|---|---|---|
| C/C(=C\S)CC[SiH2]N | 178 |  |
| CC(N)CC[SiH2]C=S | 293 |  |
| C=C(N)CC[SiH2]CS | 308 |  |
| C[C@]1(N)CC[Si@@H](S)C1 | 309 |  |
| CC(=N)CC[SiH2]CS | 382 |  |

CCSC(=O)C1=C(C)C1

| product | barrier (kJ/mol) | kind |
|---|---|---|
| C=C1C/C1=C(/O)SCC | 186 | [1,5] hydrogen shift |
| CC1CC1=C=O.CC=S | 196 |  |
| C=C.CC1=C(C(O)=S)C1 | 233 | loss of ethylene |
| C=C1CC1=C=O.CCS | 255 |  |
| C=CC(=C)C(=O)SCC | 273 |  |

C1=C2NC12.NC(Br)O[SiH3]

| product | barrier (kJ/mol) | kind |
|---|---|---|
| Br.C=CC#N.N=CO[SiH3] | 116 | loss of hydrogen bromide |